Calculated relative energies of isomers, kcal/mol (electronic energies, gas phase; best shapes found; ±0.6 kcal/mol)

OCCC1=CC(F)CN1 < NCC(F)/C=C1\CCO1 < NCC(F)C#CCCO < NCC1C(F)=C1CCO
0, 23, 30, 56

NCCN(C=O)CS < OC1NCCN1CS < NCC/[N+](=C\O)C[S-] < NCC[NH+](C=O)C[S-]
0, 7, 30, 40

CN[C@H]1[C@H]2CCO[SiH2]C[C@@H]21 < CN/C(=C\C[SiH3])CCC=O < CN1[C@@H]2[C@@H](C[SiH3])[C@@H]2C[C@@H]1O < CNC(/C=C\C=O)CC[SiH3] < CN[C@@H]1[C@@H](C[SiH3])[C@@H]1CC=O < CN[C@H]1[C@@H](/C=C/O)[C@@H]1C[SiH3]
0, 20, 25, 27, 31, 40

CN1CCC1C(=O)Cl < CN1CC/C1=C(\O)Cl < C[N+]1=CC[C-]1C(O)Cl
0, 19, 46

C=C/C=C(/C)N < C=C/C=C(\C)N < CC1(N)C=CC1 < N[C@@]12CC[C@@H]1C2 < CC1([NH3+])C=C[CH-]1
0, 1, 16, 21, 83

OCNC1=CN=CSC1 < O/C=N\C12CSCN1C2 < OC/N=C1/CN=CSC1 < C=NC/C(C=S)=N/CO
0, 1, 2, 28